Isomers by computed energy, kcal/mol (gas phase, electronic energies; best shapes found; ±0.6 kcal/mol)

| isomer | energy |
|---|---|
| C=C(NO)C(C)C(C)=O | 0 |
| C=C1[C@@H](C)[C@H](O)CN1O | 4 |
| C[C@@H]1C(=O)C[C@]1(C)NO | 4 |
| C=C(O)C(C)/C(C)=[NH+]/[O-] | 9 |
| C=C(O)C(C)C(=C)NO | 11 |

---

| isomer | energy |
|---|---|
| CN/C(=C\N)OC | 0 |
| CNC(C=N)OC | 2 |
| CO[C@@H]1[C@H](N)N1C | 13 |

---

| isomer | energy |
|---|---|
| C/C(F)=C1/OCCC1(C)O | 0 |
| C[C@@H](F)[C@@](C)(O)C1=CCO1 | 21 |
| C[C@@]1(O)[C@@](C)(F)[C@@]12CCO2 | 30 |

---

| isomer | energy |
|---|---|
| C/C(O)=[NH+]/C=O | 0 |
| CC(=O)/[NH+]=C\O | 1 |
| CC(=[OH+])/N=C/O | 13 |
| C=C(O)/[NH+]=C\O | 17 |
| CC1=[NH+]C(O)O1 | 23 |

---

| isomer | energy |
|---|---|
| CO/C(Cl)=C\OC=O | 0 |
| COC(Cl)C(=O)C=O | 1 |
| COC(Cl)(C=O)C=O | 1 |

---

| isomer | energy |
|---|---|
| CCC(=N)CC(C)Cl | 0 |
| CC/C(N)=C\C(C)Cl | 4 |
| C/C=C/C(N)(Cl)CC | 5 |

---

| isomer | energy |
|---|---|
| CCCC(=O)C1CSCO1 | 0 |
| CCC/C(O)=C1\CSCO1 | 8 |
| C=C1OCSC1(O)CCC | 8 |
| CCC/C(O)=C1/CSCO1 | 11 |
| C=C(OCS)C(=O)CCC | 13 |
| C[C@@H]1CC(=O)[C@]1(C)OCS | 18 |

---

| isomer | energy |
|---|---|
| C[C@@]12CN(CCS1)[C@@H]2S | 0 |
| CC12C[NH+](CCS1)C2[S-] | 9 |
| CC1=C(S)N(CCS)C1 | 12 |
| C[C-]1C(S)N2CC[S+]1C2 | 33 |
| C[C-]1CN2CC[S+]1C2S | 36 |

---

| isomer | energy |
|---|---|
| OBNCC(F)F | 0 |
| O[BH-]1[NH2+]C1C(F)F | 32 |
| O[BH2-]/[NH+]=C/C(F)F | 47 |

---

| isomer | energy |
|---|---|
| C[C@@]12CC[C@@H](N1)C(=C=S)S2 | 0 |
| CC1=NC(C(=S)C=S)CC1 | 3 |
| CC1=[N+]2SC=C([S-])C2CC1 | 21 |